Easiest reactions found, calculated (electronic energies, gas phase; reactants and products apart; closed-shell steps only)

**CN[C@H]1S[C@@H](F)CNC1=O**

| product | barrier (kJ/mol) | reaction energy (kJ/mol) | kind |
|---|---|---|---|
| CN[C@H]1S[C@@H](F)CN=C1O | 197 ± 3 | 43 ± 3 | [1,3] hydrogen shift |
| C/N=C/C(=O)NCC(F)S | 200 ± 3 | 26 ± 3 |  |
| C[NH+]1C(F)CNC(=O)C1[S-] | 258 ± 3 | 89 ± 3 | [1,3] shift of a group |
| C=C(F)SC(NC)C(=N)O | 381 ± 3 | 110 ± 3 |  |
| CN[C@@H]1NC[C@H](F)S1.[C-]#[O+] | 381 ± 9 | 73 ± 3 | loss of carbon monoxide |

---

**COC1=CCONC1S**

| product | barrier (kJ/mol) | reaction energy (kJ/mol) | kind |
|---|---|---|---|
| COC1=CCO[NH2+]C1[S-] | 123 ± 3 | 91 ± 3 | [1,3] hydrogen shift |
| COC1=CNOC=C1.S | 238 ± 3 | 90 ± 3 | loss of hydrogen sulfide |
| CO/C(=C/CO)C(=N)S | 261 ± 3 | -133 ± 3 |  |
| CO/C(=C/C=O)C(N)S | 267 ± 9 | -156 ± 3 |  |

---

**CC1(C)COCCO1**

| product | barrier (kJ/mol) | reaction energy (kJ/mol) | kind |
|---|---|---|---|
| C=C(C)COCCO | 292 ± 1 | 72 ± 1 |  |
| CC(C)=COCCO | 339 ± 1 | 46 ± 1 |  |
| C=COCC(C)(C)O | 367 ± 1 | 25 ± 1 |  |
| CC1(C)COC[CH-][OH+]1 | 381 ± 1 | 334 ± 1 | [1,2] hydrogen shift |
| CC(C)(C)OCC=O | 385 ± 8 | 11 ± 1 |  |
| CCOC(C)(C)C=O | 387 ± 8 | 5 ± 1 |  |
| CC(C)C1OCCO1 | 400 ± 1 | -6 ± 1 |  |
| CCC1(C)OCCO1 | 416 ± 1 | -20 ± 1 |  |

---

**C[C@H]1C[C@]2(C)CN[C@@]1(F)S2**

| product | barrier (kJ/mol) | reaction energy (kJ/mol) | kind |
|---|---|---|---|
| C[C@H]1C[C@@](C)(S)CN=C1F | 175 ± 3 | 4 ± 3 |  |

---

**CC[C@]1(Cl)COCO[C@H]1O**

| product | barrier (kJ/mol) | reaction energy (kJ/mol) | kind |
|---|---|---|---|
| CCC(Cl)(C=O)COCO | 220 ± 3 | 39 ± 3 |  |
| CCC1(C=O)COCO1.Cl | 224 ± 3 | 76 ± 3 | loss of hydrogen chloride |
| CCC1=COCOC1O.Cl | 260 ± 3 | 61 ± 3 | loss of hydrogen chloride |
| C[C@]1(CCl)COCO[C@H]1O | 318 ± 3 | -2 ± 3 |  |
| CCC(Cl)COCOC=O | 354 ± 3 | -2 ± 3 |  |

---

**CC[C@]1(N(Cl)Br)O[C@H]1O**

| product | barrier (kJ/mol) | reaction energy (kJ/mol) | kind |
|---|---|---|---|
| CCC(=O)C=O.ClNBr | 119 ± 3 | -5 ± 3 |  |
| CCC(O)(C=O)N(Cl)Br | 143 ± 3 | -62 ± 3 |  |

---

**C=CC(CN)CCO**

| product | barrier (kJ/mol) | reaction energy (kJ/mol) | kind |
|---|---|---|---|
| C/C=C/CCO.C=N | 223 ± 2 | 83 ± 2 |  |
| C[C@H]1OCC[C@H]1CN | 232 ± 2 | -46 ± 2 |  |
| C/C=C/CN.C=CO | 257 ± 2 | 81 ± 2 |  |
| NCC1CCOCC1 | 288 ± 2 | -54 ± 2 |  |
| C=CC(C)CN.C=O | 397 ± 9 | 78 ± 2 | loss of formaldehyde |
| C=CCCCO.C=N | 438 ± 3 | 96 ± 2 |  |

---

**CCNSCS.NSN1C=CC1**

| product | barrier (kJ/mol) | reaction energy (kJ/mol) | kind |
|---|---|---|---|
| CCNSCSC1CN(SN)C1 | 219 ± 4 | -113 ± 4 | addition |
| CCN(SCS)C1CN(SN)C1 | 248 ± 4 | -98 ± 4 | addition |